Lowest calculated barriers found (gas phase, no zero-point energy; relative to separate molecules; products apart, ions in contact; machine-learned potential)

reaction, barrier, reaction energy (kJ/mol)
C[C@@H](N)[C@@](N)(F)CBr -> CC(N)/C(N)=C\Br.F | 176 ± 2 | 85 ± 2
C[C@@H](N)[C@@](N)(F)CBr -> CC(N)C(=N)CBr.F | 183 ± 2 | 70 ± 2
C[C@@H](N)[C@@](N)(F)CBr -> Br.CC(N)CC(=N)F | 237 ± 2 | 64 ± 3
C[C@@H](N)[C@@](N)(F)CBr -> CC(N)/C(N)=C/Br.F | 288 ± 2 | 72 ± 2
C[C@@H](N)[C@@](N)(F)CBr -> C=CC(N)(F)CBr.N | 309 ± 2 | 87 ± 2
C[C@@H](N)[C@@](N)(F)CBr -> C/C(N)=C(/N)CBr.F | 322 ± 2 | 57 ± 2
C=C(OC)N(C#CF)C(C)Br -> COC1=[N+](C(C)Br)[C-]=C(F)C1 | 113 ± 3 | -34 ± 3
C=C(OC)N(C#CF)C(C)Br -> C=C(OC)N1[C][C@@H](F)C[C@@H]1Br | 218 ± 3 | -83 ± 3
C=C(OC)N(C#CF)C(C)Br -> C=CN(C#CF)C(C)(Br)OC | 277 ± 3 | 10 ± 3
C=C(OC)N(C#CF)C(C)Br -> C=C(NC#CF)OC.C=CBr | 321 ± 3 | 106 ± 3
C=C(OC)N(C#CF)C(C)Br -> C#CN(C#CF)C(C)Br.CO | 364 ± 3 | 190 ± 3
C1CN2CC2N1.S=C1N2NC12Cl -> C1CN2CC2[NH2+]1.[S-]C1=NN=C1Cl | -2 ± 4 | -75 ± 4
C=C1C(N=O)CC1(C)C -> C#CC(C)(C)C/C=N/O | 184 ± 3 | -24 ± 3
C=C1C(N=O)CC1(C)C -> C=C1/C(=[NH+]\[O-])CC1(C)C | 194 ± 3 | -35 ± 3
C=C1C(N=O)CC1(C)C -> C=CC(C)(C)CC#[N+][O-] | 222 ± 3 | -47 ± 3
C=C1C(N=O)CC1(C)C -> C#CC(C)(C)C/C=N\O | 236 ± 3 | -20 ± 3
C=C1C(N=O)CC1(C)C -> C=C1/C(=N\O)CC1(C)C | 245 ± 3 | -77 ± 3
C=C1C(N=O)CC1(C)C -> CC1(C)[C@@H]2[C@@H](N=O)[C@@]21C | 371 ± 3 | 71 ± 3
C=C=CC(=O)CN -> C=C1C=C([O-])C[NH2+]1 | 91 ± 2 | 22 ± 2
C=C=CC(=O)CN -> C=C/C=C(/[O-])C=[NH2+] | 179 ± 2 | 20 ± 2
C=C=CC(=O)CN -> C=C1C=C(CN)O1 | 181 ± 2 | 70 ± 2
C=C=CC(=O)CN -> C=C=C=C(O)CN | 276 ± 2 | 84 ± 2
C=C=CC(=O)CN -> C=C=C/C(O)=C\N | 290 ± 2 | 44 ± 2
C=C1C(S)CSP1N1CN1 -> C=C1C2CSP1N(CN)S2 | 125 ± 3 | -153 ± 3
C=C1C(S)CSP1N1CN1 -> C1N=N1.CC1=PSCC1S | 147 ± 3 | 60 ± 3
C=C1C(S)CSP1N1CN1 -> C=C=C(S)CS/P=N\CN | 216 ± 9 | -12 ± 3
C=C1C(S)CSP1N1CN1 -> C=C1C=CSP1N1CN1.S | 279 ± 9 | 66 ± 3